Lowest calculated barriers found (electronic energies, gas phase; reactants and products apart; closed-shell steps only; from a machine-learned potential)

{"reactant": "C=CC(C)(F)C(=C)C(=N)F", "reactions_kcal_mol": [{"product": "C=CC(=C)C(=C)C(=N)F.F", "reaction_energy": 12.0, "barrier": 59.4, "error": 0.7, "type": "loss of hydrogen fluoride"}, {"product": "C=C=C(C)C(=C)C(=N)F.F", "reaction_energy": 23.4, "barrier": 74.5, "error": 0.7, "type": "loss of hydrogen fluoride"}, {"product": "C=C1C(F)=N[C@@H](C)[C@@]1(C)F", "reaction_energy": -15.5, "barrier": 76.0, "error": 0.7}]}

{"reactant": "CC(=O)CC(=S)C(C)=S", "reactions_kcal_mol": [{"product": "CC1=CC(=S)C(C)(S)O1", "reaction_energy": -10.4, "barrier": 32.6, "error": 0.7}, {"product": "C=C([O-])CC(=[SH+])C(C)=S", "reaction_energy": 40.7, "barrier": 52.2, "error": 2.1, "type": "[1,5] hydrogen shift"}, {"product": "CC(=S)C(=S)/C=C(\\C)O", "reaction_energy": 7.3, "barrier": 61.9, "error": 0.7, "type": "[1,3] hydrogen shift"}, {"product": "CC(=S)C1(S)C=C(C)O1", "reaction_energy": 28.8, "barrier": 64.3, "error": 0.6}]}

{"reactant": "CCC1=C(C#N)C1", "reactions_kcal_mol": [{"product": "C=C(C#N)/C=C/C", "reaction_energy": -33.5, "barrier": 63.7, "error": 0.6}, {"product": "C/C=C1\\CC1=C=N", "reaction_energy": 20.4, "barrier": 67.3, "error": 0.5, "type": "[1,5] hydrogen shift"}, {"product": "C/C=C1/CC1=C=N", "reaction_energy": 20.0, "barrier": 68.3, "error": 0.5, "type": "[1,5] hydrogen shift"}, {"product": "C.C=C1C=C1C#N", "reaction_energy": 29.9, "barrier": 79.9, "error": 2.1, "type": "loss of methane"}, {"product": "CCC1=CC1=C=N", "reaction_energy": 37.0, "barrier": 102.3, "error": 0.5, "type": "[1,5] hydrogen shift"}]}

{"reactant": "CC1SCNS1", "reactions_kcal_mol": [{"product": "C[CH-][S+]1NCS1", "reaction_energy": 43.6, "barrier": 60.2, "error": 0.4, "type": "[1,2] shift of a group"}, {"product": "C=N.CC1SS1", "reaction_energy": 24.2, "barrier": 70.0, "error": 2.0}, {"product": "CC(=S)SCN", "reaction_energy": -1.5, "barrier": 70.3, "error": 0.5}, {"product": "C1CSNCS1", "reaction_energy": -0.1, "barrier": 93.0, "error": 0.4}]}

{"reactant": "O=C1CC1c1cccs1", "reactions_kcal_mol": [{"product": "C=Cc1cccs1.[C-]#[O+]", "reaction_energy": -21.0, "barrier": 32.0, "error": 2.1, "type": "retro-[2+1] cycloaddition"}, {"product": "C=C(C=O)c1cccs1", "reaction_energy": -23.7, "barrier": 66.9, "error": 0.7}, {"product": "O=C1C=C2C=CC(C1)S2", "reaction_energy": 24.8, "barrier": 67.4, "error": 0.7, "type": "[1,5] shift of a group"}]}

{"reactant": "C=CC(C)(O)/C(C)=C\\N", "reactions_kcal_mol": [{"product": "C[C@@H]1[C@@](C)(O)[C@]1(C)C=N", "reaction_energy": 4.7, "barrier": 37.0, "error": 0.6}, {"product": "C/C(=C/N)[C@@]1(C)O[C@@H]1C", "reaction_energy": 3.8, "barrier": 68.0, "error": 0.7}]}

{"reactant": "CSC#CC(=S)C1=NOC1=O", "reactions_kcal_mol": [{"product": "CSC#CC(=S)C(=C=O)N=O", "reaction_energy": 8.8, "barrier": 14.8, "error": 0.8, "type": "ring opening"}, {"product": "CSC#CC(=S)C#N.O=C=O", "reaction_energy": -64.9, "barrier": 21.1, "error": 0.9, "type": "retro-[2+2] cycloaddition"}]}

{"reactant": "CSC1=NCCCN1", "reactions_kcal_mol": [{"product": "C=C.C=NC(=N)SC", "reaction_energy": 42.9, "barrier": 60.8, "error": 0.6, "type": "retro-[4+2] cycloaddition"}, {"product": "C=CC/N=C(\\N)SC", "reaction_energy": 14.9, "barrier": 89.4, "error": 0.6}, {"product": "CSCCCNC#N", "reaction_energy": 11.9, "barrier": 98.8, "error": 2.1}, {"product": "C1=NCCCN1.C=S", "reaction_energy": 31.9, "barrier": 101.2, "error": 0.6}, {"product": "C=N/C(=N\\CC)SC", "reaction_energy": 21.9, "barrier": 107.8, "error": 0.6}]}

{"reactant": "C#CC(=C)C=O.O=C(F)C1=CON1", "reactions_kcal_mol": [{"product": "C#C/C(=C\\[O-])CC1O[NH+]=C1C(=O)F", "reaction_energy": 17.8, "barrier": 23.3, "error": 2.2, "type": "addition"}, {"product": "C#C[C@@](C)(C=O)[C@H]1ON=C1C(=O)F", "reaction_energy": -29.6, "barrier": 24.8, "error": 0.9, "type": "addition"}, {"product": "O=CC1=C=CC(F)(C2=CON2)OC1", "reaction_energy": 14.1, "barrier": 40.2, "error": 0.9, "type": "[4+2] cycloaddition"}, {"product": "O=CC1=C=COC(F)(C2=CON2)C1", "reaction_energy": 11.7, "barrier": 46.9, "error": 0.9, "type": "[4+2] cycloaddition"}]}

{"reactant": "C#Cn1[s+]c(C)n[bH-]c1=O", "reactions_kcal_mol": [{"product": "C#CN1SC(=C)NBC1=O", "reaction_energy": -9.6, "barrier": 55.8, "error": 0.7, "type": "[1,3] hydrogen shift"}, {"product": "C#CN1SC(=C)N2BC12O", "reaction_energy": 42.0, "barrier": 68.9, "error": 0.7}]}

{"reactant": "CC(O)C(=N)O.CN(C=S)SS", "reactions_kcal_mol": [{"product": "C[C@@H](O)/C(O)=[NH+]\\[C@H]([S-])N(C)SS", "reaction_energy": 22.3, "barrier": 27.5, "error": 0.8, "type": "addition"}, {"product": "C/C(O)=C(/O)NSCN(C)SS", "reaction_energy": 13.4, "barrier": 41.5, "error": 0.8, "type": "addition"}, {"product": "C[C@@H](O)[C@](N)(O)CN(C=S)SS", "reaction_energy": -10.9, "barrier": 84.3, "error": 0.8, "type": "addition"}]}

{"reactant": "BC1(C=O)OC(=O)C1=O", "reactions_kcal_mol": [{"product": "BOC1=C(C=O)OC1=O", "reaction_energy": -10.1, "barrier": 20.6, "error": 0.7, "type": "[1,3] shift of a group"}, {"product": "B=CC=O.O=C=O.[C-]#[O+]", "reaction_energy": -11.5, "barrier": 35.4, "error": 0.7}, {"product": "BC(=C=O)C=O.O=C=O", "reaction_energy": -43.2, "barrier": 48.3, "error": 2.1, "type": "retro-[2+2] cycloaddition"}]}